Calculated relative energies of isomers, kcal/mol (gas phase, no zero-point energy; best shapes found; machine-learned potential, ±0.6 kcal/mol)

CC[C@]1(F)N=C[C@@H](C)C1=O  0.0
CCC1(F)N=CC(C)=C1O  5.3
CC/C(F)=N/C=C(/C)C=O  7.4

C=C1C(F)=CC1C  0.0
C=C=C(F)/C=C/C  6.1
CC1=C(F)[C@H]2C[C@@H]12  16.0
CC1=C[C@]2(F)C[C@H]12  21.2
CC1=CC(F)=C1C  31.1

CCC(=N)C(C)(C)F  0.0
CC(C)=C(N)C(C)F  6.3
C/C=C(/N)C(C)(C)F  7.0

C=C(S)C(Cl)CN(C)CCO  0.0
CN(CCO)[C@H]1C[C@@H](S)[C@@H]1Cl  1.5
CN(CCO)C(CCl)CC=S  3.7
C[C@@H]([C@@H](Cl)C=S)N(C)CCO  3.8

C=C(C)C1CCO[SiH2]1  0.0
C=C(C)C1([SiH3])CCO1  56.1
C=C(C)C(=[SiH2])CCO  60.7
CC1(C)[SiH2]C12CCO2  69.5

CC1(C)N[C@](C)(F)[C@@](C)(O)O1  0.0
C=C(F)C(C)(O)OC(C)(C)N  26.3
CC(C)(N)O[C@]1(C)O[C@@]1(C)F  30.2